[R]CC(=O)O[O-] ([1,3] hydrogen shift): calculated barriers for 9 substituents R (gas phase, no zero-point energy; closed-shell steps only; lowest routes found)

R = methoxymethyl: COCCC(=O)O[O-] → COC/C=C(/O)O[O-]

| R | barrier (kJ/mol) | reaction energy (kJ/mol) |
|---|---|---|
| cyano | 241 ± 2 | +93 ± 2 |
| ethyl | 260 ± 1 | +136 ± 1 |
| bromo | 267 ± 2 | +156 ± 2 |
| chloro | 271 ± 2 | +158 ± 2 |
| fluoromethyl | 272 ± 2 | +138 ± 2 |
| methoxymethyl | 275 ± 1 | +117 ± 1 |
| trifluoromethoxy | 278 ± 3 | +170 ± 3 |
| H | 279 ± 1 | +120 ± 1 |
| methyl | 284 ± 1 | +138 ± 1 |